Loss of hydrogen chloride, calculated reaction energy (gas phase, electronic energies; products apart; closed-shell steps only; from a machine-learned potential, ±0.02 eV)

(reaction energy; eV)
CN/C=C(\P)OC(C)Cl>>C=CO/C(P)=C/NC.Cl  0.95
C[C@H](/C=C/[SiH3])[C@@H](N)Cl>>CC(=C/N)/C=C/[SiH3].Cl  0.56
N#C[C@]1(Cl)C[C@H](Br)O1>>Cl.N#CC1=CC(Br)O1  0.99
CCC1=C[C@H](Cl)C[C@H]1C>>CCC1=CC=CC1C.Cl  0.75
C=C(Cl)OCCC>>C#COCCC.Cl  1.76
CC1=N[C@H](N)CCN1[C@H](O)Cl>>CC1=NC(N)CCN1C=O.Cl  -0.13
O=C(F)C1(Cl)CN1>>Cl.O=C(F)C1=NC1  1.19